Computed reactions, easiest found (gas phase, electronic energies; reactants and products apart)

CON(SC=O)SSC
* COC=O.CSSN=S, ΔE = -19.1 ± 2.1 kcal/mol, barrier 37.5 ± 0.6 kcal/mol
* CON(SC)SSC=O, ΔE = -0.5 ± 0.6 kcal/mol, barrier 45.9 ± 0.6 kcal/mol
* CO/S(=C/[O-])#[N+]SSC, ΔE = -3.1 ± 0.6 kcal/mol, barrier 46.5 ± 2.1 kcal/mol  ([1,2] shift of a group)
* COC=S.CSSN=O, ΔE = +8.5 ± 0.6 kcal/mol, barrier 78.4 ± 0.7 kcal/mol

NC1=NC(=O)CC1=O
* N=C1NC(=O)CC1=O, ΔE = -1.5 ± 0.6 kcal/mol, barrier 53.8 ± 0.6 kcal/mol  ([1,3] hydrogen shift)
* NC1=NC(O)=CC1=O, ΔE = +10.1 ± 0.6 kcal/mol, barrier 68.3 ± 0.6 kcal/mol  ([1,3] hydrogen shift)
* NC1=NC(=O)C=C1O, ΔE = +11.5 ± 0.6 kcal/mol, barrier 80.0 ± 0.6 kcal/mol  ([1,3] hydrogen shift)
* NC1=[NH+]C(=O)C=C1[O-], ΔE = +8.2 ± 0.6 kcal/mol, barrier 81.7 ± 0.6 kcal/mol  (hydrogen shift)
* N/C=N/C(=O)C=C=O, ΔE = +16.2 ± 0.6 kcal/mol, barrier 85.8 ± 0.6 kcal/mol

C=C1CC=C1O.CC12C=C1N2
* C=C1C(O)=C[C@H]1[C@@H]1C=C(C)N1, ΔE = -72.0 ± 0.8 kcal/mol, barrier 12.6 ± 0.8 kcal/mol
* C=C1CC[C@]1(O)[C@H]1C2=N[C@]21C, ΔE = -33.0 ± 0.8 kcal/mol, barrier 22.2 ± 0.8 kcal/mol  (addition)

CC1(C)C(O)=CC1F
* CC(C)=C(O)/C=C/F, ΔE = -3.1 ± 0.6 kcal/mol, barrier 34.0 ± 0.6 kcal/mol  (ring opening)
* CC1(C)C=CC1=O.F, ΔE = +3.4 ± 0.6 kcal/mol, barrier 55.2 ± 0.6 kcal/mol  (loss of hydrogen fluoride)
* CC1(C)C=CC1(O)F, ΔE = -0.5 ± 0.6 kcal/mol, barrier 56.9 ± 0.6 kcal/mol  ([1,3] shift of a group)
* CC1(C)C(=O)CC1F, ΔE = -12.0 ± 0.6 kcal/mol, barrier 67.5 ± 0.6 kcal/mol
* CC(C)C(F)C=C=O, ΔE = -9.9 ± 0.6 kcal/mol, barrier 74.1 ± 0.6 kcal/mol